Calculated reactions, lowest barriers found (electronic energies, gas phase; products apart; closed-shell steps only; machine-learned potential)

reaction, barrier, reaction energy (kcal/mol)
O=CC(Cl)NO>>Cl.O=C/C=N/O,30 ± 1,3 ± 1
O=CC(Cl)NO>>Cl.O=C/C=[NH+]/[O-],47 ± 2,10 ± 1
O=CC(Cl)NO>>Cl.O=C=CNO,50 ± 1,22 ± 1
O=CC(Cl)NO>>O[C@H]1ON[C@@H]1Cl,51 ± 1,11 ± 1
O=CC(Cl)NO>>N=CCl.O=CO,52 ± 1,-38 ± 1
O=CC(Cl)NO>>O=CC(O)NCl,54 ± 1,-13 ± 1
O=CC(Cl)NO>>N=C(Cl)C=O.O,55 ± 1,-29 ± 1
O=CC(Cl)NO>>Cl.[C-]#[O+].[CH]NO,59 ± 1,46 ± 1
C=C1C(=O)N2CC2C=C1C>>C=C1C(=O)N=CC=CC1C,53 ± 1,-6 ± 1
C=C1C(=O)N2CC2C=C1C>>CC(=C=O)/C(C)=C\C1C=N1,76 ± 1,38 ± 1
C=C1C(=O)N2CC2C=C1C>>C=C(C=O)/C(C)=C\C1C=N1,85 ± 1,37 ± 1
C=C(OC)[C@H]1C[C@H]1N>>CO/C(C)=C/C=C/N,60 ± 2,-14 ± 1